Calculated relative energies of isomers, kcal/mol (gas phase, electronic energies; best shapes found; machine-learned potential, ±0.7 kcal/mol)

C=C(O)C1CC(C=O)=NO1  0.0
O=CC1(N=O)CCC(=O)C1  3.2
O=CC1(N=O)CC=C(O)C1  14.2
C=CC1(O)CC(N=O)=CO1  19.1
O=N[C@]12C=C(O)[C@H](C1)[C@H]2O  42.8

C/C(=C\CS)NCC(=O)O  0.0
C[C@]12NC[C@H](O)O[C@H]1CS2  13.1
C=C1NC[C@H](O)O[C@H]1CS  18.3
C=C(/C=C/S)NCC(O)O  20.6
C=C(NCC=O)C(O)CS  24.9